Isomers, calculated energies in kcal/mol (gas phase, electronic energies; best shapes found; machine-learned potential)

O=C[C@H]1NC(=O)[C@@H]1c1ccc(Cl)cc1 < O=C[C@H]1N=C(O)[C@@H]1c1ccc(Cl)cc1 < O=C=NC(C=O)/C=C1/C=CC(Cl)=CC1
0.0, 15.2 ± 1.0, 22.7 ± 1.0

---

C/C=C1/CNCC(Cl)C1 < C[C@H]1[C@@H]2C[C@H](Cl)CN[C@H]12 < CC[C@]12C[C@H](Cl)CN1C2 < C=CC(=C)CC(Cl)CN
0.0, 9.6 ± 0.6, 11.9 ± 0.6, 13.5 ± 0.6

---

CCCC(C=O)(CF)C(N)=O < CCC/C(CF)=C(\N)OC=O < CCC/C(CF)=C1\NC(O)O1
0.0, 16.7 ± 0.8, 34.2 ± 0.8

---

C=C1CNC(C)=C1C < CC(=N)C(C)=C1CC1 < CC1=C(C)C2(CC2)N1
0.0, 27.7 ± 0.6, 39.0 ± 0.6

---

CC/C(F)=C1/CCOC1=O < C/C=C(\F)C1(C(=O)O)CC1 < C/C=C(\F)C1=C(O)OCC1 < C/C=C(\F)C(=C=O)CCO < C[C@H]1C(F)=C2CCO[C@@]21O
0.0, 13.4 ± 0.7, 20.4 ± 0.7, 34.2 ± 0.7, 45.8 ± 0.7

---

C/N=C\C(CO)CSP < CN1CC1(CO)CSP < C=[N+](C)[C-](CO)CSP
0.0, 10.4 ± 0.6, 30.4 ± 0.6

---

Br[C@]12CC[C@H](O[SiH2]1)O2 < Br[C@@]12C[C@@H](CO1)O[SiH2]2 < O=C1COC([SiH3])(Br)C1 < O[C@H]1C=C[C@]([SiH3])(Br)O1 < [SiH3][C@]1(Br)C[C@@H]2O[C@@H]2O1 < [SiH3]OC1[CH-][O+]=C(Br)C1
0.0, 8.4 ± 0.6, 29.0 ± 0.6, 35.5 ± 0.6, 51.6 ± 0.6, 67.0 ± 0.6

---

C=C1SCCC1=S < C=C1SCSC1=C < C1SC2=C(CC2)S1 < C=C=C1CSCS1
0.0, 6.4 ± 0.5, 20.2 ± 0.5, 21.5 ± 0.5

---

CO/N=C/C(C)F < CON1CC(F)C1 < CON1CC1CF
0.0, 20.1 ± 0.5, 24.2 ± 0.5

---

O=C=NCCN=S < C=[N+]1CSN=C1[O-] < O=C=NSN1CC1 < S=NC1=NCCO1 < O=C(N=S)N1CC1
0.0, 2.9 ± 2.1, 6.4 ± 2.1, 12.8 ± 2.1, 24.8 ± 2.1